Calculated reactions, lowest barriers found (gas phase, electronic energies; products apart, ions in contact; closed-shell steps only; machine-learned potential)

Reactions of C[C@@H]1C=C(Cl)N2N(C)[C@@]12S
* C=N[C@]1(S)N=C(Cl)C[C@H]1C, ΔE = -40 ± 1 kcal/mol, activation energy 19 ± 1 kcal/mol

---

Reactions of CSN(CBr)SC
* CS/S(C)=N\CBr, ΔE = 13 ± 1 kcal/mol, activation energy 52 ± 2 kcal/mol  ([1,2] shift of a group)
* C=NSC.CSBr, ΔE = 11 ± 1 kcal/mol, activation energy 52 ± 1 kcal/mol
* C/[S+]=N\CBr.C[S-], ΔE = 49 ± 2 kcal/mol, activation energy 56 ± 2 kcal/mol  (dissociation)
* CS.CS/N=C\Br, ΔE = 7 ± 1 kcal/mol, activation energy 56 ± 2 kcal/mol  (loss of methanethiol)
* C=S.CSNCBr, ΔE = 18 ± 1 kcal/mol, activation energy 62 ± 1 kcal/mol
* Br.CSN1CCS1, ΔE = 23 ± 1 kcal/mol, activation energy 79 ± 1 kcal/mol  (loss of hydrogen bromide)

---

Reactions of OC#CC1CCCS1
* O=C=C=CCCCS, ΔE = 1 ± 1 kcal/mol, activation energy 39 ± 1 kcal/mol
* OC=C=CCCC=S, ΔE = 9 ± 1 kcal/mol, activation energy 49 ± 1 kcal/mol
* O=C=CC1CCCS1, ΔE = -31 ± 1 kcal/mol, activation energy 61 ± 1 kcal/mol

---

Reactions of CC=C=C(CF)CF
* C=C(CF)/C(F)=C/C, ΔE = -16 ± 1 kcal/mol, activation energy 60 ± 1 kcal/mol  ([1,3] shift of a group)
* C=C(C#CC)CF.F, ΔE = 8 ± 1 kcal/mol, activation energy 66 ± 1 kcal/mol  (loss of hydrogen fluoride)